Easiest reactions found, calculated (gas phase, electronic energies; machine-learned potential)

Reactant: O=C1OC2=NSC(C2)C1=S
Product: O=C=C([S-])C1CC(=O)N=[S+]1
Reaction energy: -0.09 ± 0.09 eV
Barrier: 1.24 ± 0.10 eV

Reactant: O=C1OC2=NSC(C2)C1=S
Product: O=C1OC2=NSC(=C1S)C2
Reaction energy: 1.39 ± 0.03 eV
Barrier: 2.91 ± 0.03 eV